Calculated reactions (gas phase, electronic energies; closed-shell steps only)

{
 "reactant": "C#CC1NCCNN1",
 "reactions_kcal_mol": [
  {
   "product": "C=C=CNCCN=N",
   "barrier": 55.5,
   "error": 0.6
  },
  {
   "product": "[C-]1=C[NH+]2NCCNC12",
   "barrier": 59.7,
   "error": 0.6,
   "type": "ring closure (ring of 4)"
  },
  {
   "product": "C#C/C=N\\NCCN",
   "barrier": 69.4,
   "error": 0.6
  }
 ]
}
{
 "reactant": "C=C1CCOCC1(C)F",
 "reactions_kcal_mol": [
  {
   "product": "C=C1CCOC=C1C.F",
   "barrier": 60.7,
   "error": 0.6,
   "type": "loss of hydrogen fluoride"
  },
  {
   "product": "C=C1CCOC1(C)CF",
   "barrier": 73.6,
   "error": 0.6
  },
  {
   "product": "C=CC(=C)C(C)(F)CO",
   "barrier": 78.0,
   "error": 0.6
  },
  {
   "product": "C=C(CC)C(C)(F)C=O",
   "barrier": 91.8,
   "error": 2.1
  },
  {
   "product": "C=C(CC=O)C(C)(C)F",
   "barrier": 92.5,
   "error": 2.1
  }
 ]
}